Easiest reactions found, calculated (electronic energies, gas phase; reactants and products apart; ±0.7 kcal/mol)

{
 "reactant": "C=COC.CC(=O)NCC(=O)Cl",
 "reactions_kcal_mol": [
  {
   "product": "COC(C)O/C(C)=N\\CC(=O)Cl",
   "barrier": 40.9,
   "reaction_energy": -4.2,
   "type": "addition"
  },
  {
   "product": "COC(C)N(CC(=O)Cl)C(C)=O",
   "barrier": 43.1,
   "reaction_energy": -20.6,
   "type": "addition"
  },
  {
   "product": "COCCO/C(Cl)=C/NC(C)=O",
   "barrier": 44.9,
   "reaction_energy": 5.7,
   "type": "addition"
  }
 ]
}
{
 "reactant": "CN.NCC(=O)Cl",
 "reactions_kcal_mol": [
  {
   "product": "CNC(O)(Cl)CN",
   "barrier": 27.9,
   "reaction_energy": -10.0,
   "type": "addition"
  },
  {
   "product": "Cl.NCC(=O)CN",
   "barrier": 51.9,
   "reaction_energy": -0.7
  }
 ]
}
{
 "reactant": "CN.O=C(Cl)CB(O)O",
 "reactions_kcal_mol": [
  {
   "product": "CNC(=O)CB(O)O.Cl",
   "barrier": 11.4,
   "reaction_energy": -14.8
  },
  {
   "product": "CNC(O)(Cl)CB(O)O",
   "barrier": 34.4,
   "reaction_energy": -10.3,
   "type": "addition"
  }
 ]
}